Loss of water, calculated (electronic energies, gas phase; products apart; closed-shell steps only; machine-learned potential)

barrier, reaction energy in eV
- OC(O)(O)S → O.O=C(O)S: 1.71 ± 0.02, -0.30 ± 0.02
- N#CC(N)(O)CC1CC1 → N#CC(=N)CC1CC1.O: 2.51 ± 0.03, 0.48 ± 0.03
- CC(C)C(=S)C(C)O → C=CC(=S)C(C)C.O: 3.08 ± 0.02, 0.64 ± 0.02
- CC(=C=CO)C(C)O → C=CC(C)=C=CO.O: 3.09 ± 0.01, 0.49 ± 0.01
- CC/C(C)=C/C(C)(O)PC → CCC(C)=C=C(C)PC.O: 3.28 ± 0.03, 0.79 ± 0.03
- C[C@@H](N)C(=S)[C@@](C)(O)Cl → C=C(Cl)C(=S)C(C)N.O: 3.45 ± 0.03, 0.90 ± 0.03